Computed reactions, easiest found (gas phase, electronic energies; products apart; closed-shell steps only; machine-learned potential)

Reactions of O=C(Cc1ccc(C(F)(F)F)cc1)/N=C/CF
1. C=C1C=CC(C(F)(F)F)=C[C@H]1[C@H](CF)N=C=O; activation energy 37.9 ± 1.2 kcal/mol   reaction energy 15.2 ± 1.2 kcal/mol
2. O=C(Cc1ccc(C(F)(F)F)cc1)N/C=C/F; activation energy 67.6 ± 1.2 kcal/mol   reaction energy -5.7 ± 1.2 kcal/mol
3. FC[C@H]1N=C2CC3=CC=C(C(F)(F)F)[C@@H]1[C@H]3O2; activation energy 89.5 ± 1.2 kcal/mol   reaction energy 56.5 ± 1.2 kcal/mol

Reactions of NC/C=C/Cl
1. N/C=C/CCl; activation energy 68.0 ± 0.4 kcal/mol   reaction energy -6.6 ± 0.3 kcal/mol
2. [NH3+]C/[C-]=C/Cl; activation energy 68.2 ± 0.4 kcal/mol   reaction energy 65.9 ± 0.3 kcal/mol
3. C=CC(N)Cl; activation energy 70.9 ± 2.0 kcal/mol   reaction energy -5.9 ± 0.3 kcal/mol
4. ClCC1CN1; activation energy 75.1 ± 0.3 kcal/mol   reaction energy 8.7 ± 0.3 kcal/mol
5. C#CCN.Cl; activation energy 75.4 ± 0.4 kcal/mol   reaction energy 29.6 ± 0.3 kcal/mol

Reactions of C1SC12CS2
1. S/C=C1\CS1; activation energy 50.4 ± 2.0 kcal/mol   reaction energy 2.6 ± 0.4 kcal/mol

Reactions of C=NC(=O)C[Si](C)(C)C
1. C=NC(=C)O[Si](C)(C)C; activation energy 35.1 ± 0.6 kcal/mol   reaction energy -8.2 ± 0.6 kcal/mol
2. C=[NH+]/C([O-])=C/[Si](C)(C)C; activation energy 60.2 ± 0.6 kcal/mol   reaction energy 27.9 ± 0.6 kcal/mol
3. C=N/C(O)=C/[Si](C)(C)C; activation energy 64.6 ± 0.6 kcal/mol   reaction energy 14.0 ± 0.6 kcal/mol